Easiest reactions found, calculated (gas phase, electronic energies; relative to separate molecules; products apart, ions in contact; closed-shell steps only)

Start: C=C=C(N)N.O=C(Br)CF
- C=C(C(N)=[NH2+])C(=O)CF.[Br-]: Ea = -1 ± 3 kJ/mol   reaction energy -149 ± 3 kJ/mol  (substitution at carbon)
- C=CC(=N)N.O/C(Br)=C/F: Ea = 65 ± 3 kJ/mol   reaction energy -17 ± 3 kJ/mol
- C=C=C(N)NC(O)(Br)CF: Ea = 121 ± 3 kJ/mol   reaction energy -52 ± 3 kJ/mol  (addition)
- CC(O/C(Br)=C/F)=C(N)N: Ea = 156 ± 3 kJ/mol   reaction energy -55 ± 3 kJ/mol  (addition)


Start: C/N=C(/O)ON.O=NC1=CCS1
- C/[N+](=C(/O)ON)C1CS/C1=N\[O-]: Ea = 49 ± 4 kJ/mol   reaction energy +34 ± 4 kJ/mol  (addition)


Start: C=C(P)C#CBr.CC1=COC2=C1C2
- CC1=CO[C@@]2(CC(=P)C#CBr)C[C@@H]12: Ea = 13 ± 4 kJ/mol   reaction energy -311 ± 4 kJ/mol  (addition)


Start: CCNC(C)(C)C(C)(S)Cl
- CCNC(C)(C)C(C)=S.Cl: Ea = 165 ± 3 kJ/mol   reaction energy +47 ± 3 kJ/mol  (loss of hydrogen chloride)
- C=C(C)C(C)(S)Cl.CCN: Ea = 283 ± 3 kJ/mol   reaction energy +81 ± 3 kJ/mol
- CC=S.CC[NH+]=C(C)C.[Cl-]: Ea = 298 ± 3 kJ/mol   reaction energy +30 ± 3 kJ/mol
- C.CCNC(C)(C)C(=S)Cl: Ea = 361 ± 9 kJ/mol   reaction energy +66 ± 3 kJ/mol  (loss of methane)
- C=C(S)Cl.CCNC(C)C: Ea = 458 ± 3 kJ/mol   reaction energy +111 ± 3 kJ/mol


Start: C=C1SCC[Si]1(F)C(=O)OC
- C=C1SCC/C(=[O+]/C)O[Si-]1F: Ea = 322 ± 3 kJ/mol   reaction energy +134 ± 3 kJ/mol
- C#C[Si](F)(CCS)C(=O)OC: Ea = 333 ± 9 kJ/mol   reaction energy +107 ± 3 kJ/mol
- C=C[Si](F)(C(=O)OC)C(C)=S: Ea = 338 ± 3 kJ/mol   reaction energy +75 ± 3 kJ/mol


Start: C/C(N)=C(\F)C[SiH3]
- C=C=C(C)N.F[SiH3]: Ea = 184 ± 2 kJ/mol   reaction energy -20 ± 2 kJ/mol
- CC1=C(F)C[SiH2]N1.[H][H]: Ea = 200 ± 2 kJ/mol   reaction energy -1 ± 2 kJ/mol  (loss of hydrogen)
- C/C(F)=C(/C)N[SiH3]: Ea = 242 ± 3 kJ/mol   reaction energy -51 ± 2 kJ/mol
- C=C(F)C(C)=N.[SiH4]: Ea = 247 ± 2 kJ/mol   reaction energy +101 ± 2 kJ/mol
- CC(=N)/C(F)=C\[SiH3].[H][H]: Ea = 280 ± 2 kJ/mol   reaction energy +116 ± 2 kJ/mol  (loss of hydrogen)
- CC(N)=C=C[SiH3].F: Ea = 283 ± 2 kJ/mol   reaction energy +100 ± 2 kJ/mol  (loss of hydrogen fluoride)


Start: C[C@@H]1O[C@@](S)(CBr)O[C@]1(C)F
- C[C@H](OC(=S)CBr)[C@](C)(O)F: Ea = 183 ± 3 kJ/mol   reaction energy +34 ± 3 kJ/mol
- C=C1O[C@](S)(CBr)O[C@H]1C.F: Ea = 235 ± 3 kJ/mol   reaction energy +93 ± 3 kJ/mol  (loss of hydrogen fluoride)
- C[C@H](O/C(S)=C\Br)[C@](C)(O)F: Ea = 261 ± 3 kJ/mol   reaction energy +72 ± 3 kJ/mol
- C=C[C@@](C)(F)O[C@](O)(S)CBr: Ea = 301 ± 3 kJ/mol   reaction energy +83 ± 3 kJ/mol
- C[C@H](O)[C@@](C)(F)O/C(S)=C\Br: Ea = 308 ± 3 kJ/mol   reaction energy +95 ± 3 kJ/mol
- C=C(F)[C@H](C)O[C@@](O)(S)CBr: Ea = 320 ± 3 kJ/mol   reaction energy +104 ± 3 kJ/mol
- CC(=O)C(C)F.O=C(S)CBr: Ea = 338 ± 3 kJ/mol   reaction energy +57 ± 3 kJ/mol


Start: C[C@@H](CF)[C@@]1(O)CP1
- CC(CF)C(=O)CP: Ea = 168 ± 2 kJ/mol   reaction energy -48 ± 2 kJ/mol
- CPC(=O)C(C)CF: Ea = 239 ± 9 kJ/mol   reaction energy -50 ± 2 kJ/mol